Isomers, calculated energies in kJ/mol (gas phase, no zero-point energy; best shapes found)

C=C[C@@H](C)[C@@H](C)C(=O)NC  0
C/N=C1\OCC[C@@H](C)[C@H]1C  23 ± 3
C/N=C/[C@H](C)[C@H](C)CC=O  66 ± 3
CN=C=C(C)C(C)CCO  141 ± 3

---

CCC(C)(C=S)C=C=S  0
CCC1(C)C=[S+]C([S-])=C1  28 ± 9
CCC1(C)C#CSSC1  71 ± 3

---

CCCC(=O)OC(N)OC  0
CCC[C@@]1(O)N[C@@H](OC)O1  89 ± 3
CC/C=C(/O)OC(N)OC  112 ± 3
COC(N)OC1(O)CCC1  118 ± 3

---

CC(C)OC(=O)CCN  0
CC(C)O/C(O)=C/CN  98 ± 3
CC(C)OC1(O)CCN1  122 ± 3

---

CC(C)(C)CC(N)Cl  0
CCC(C)(Cl)CCN  19 ± 2
CC(N)C(C)(C)CCl  19 ± 2
CC(C)(CCl)CCN  28 ± 2

---

C/C=C(/S)CC1=CCC1=O  0
C[C@@H]1O[C@@H]2CC=C2CC1=S  34 ± 3
C[C@@H]1O[C@@H]2C=C[C@@]23C[C@@]13S  98 ± 3
C=COC1CC=C1C[C]S  300 ± 3